Partners for FC(F)(F)OCCl: lowest calculated barriers found (gas phase, electronic energies; relative to separate molecules; products apart, ions in contact; closed-shell steps only; from a machine-learned potential)

barrier and reaction energy in kcal/mol
ozone → OOOC(Cl)OC(F)(F)F   28 ± 2   -45 ± 1
borane → BF.FC(F)OCCl   40 ± 1   -45 ± 1
hydrogen bromide → Cl.FC(F)(F)OCBr   47 ± 1   -1 ± 1
cyclopentadiene → Cl.FC(F)(F)OCC1C=CC=C1   48 ± 1   -9 ± 1
methyl vinyl ether → COC(Cl)CCOC(F)(F)F   50 ± 1   -30 ± 1
2-methoxybutadiene → C=CC(CCCl)(OC)OC(F)(F)F   53 ± 1   -23 ± 1
1-methoxybutadiene → C=C/C=C\[O+](C)COC(F)(F)F.[Cl-]   55 ± 1   36 ± 1
nitric acid → ON(O)OC(Cl)OC(F)(F)F   64 ± 2   3 ± 1
methanethiol → CSCCl.OC(F)(F)F   65 ± 1   -11 ± 1